Computed reactions, easiest found (electronic energies, gas phase; products apart; closed-shell steps only; machine-learned potential)

# CNC(N)C(=O)C(C)C
* CC(C)C(=O)C=N.CN, ΔE 0.78 ± 0.03 eV, activation energy 2.20 ± 0.03 eV
* C/N=C/C(=O)C(C)C.N, ΔE 0.45 ± 0.03 eV, activation energy 2.34 ± 0.03 eV
* C=N.CC(C)/C(O)=C/N, ΔE 1.10 ± 0.03 eV, activation energy 2.72 ± 0.03 eV

# NCC#CC(=S)CCO
* NC/C=C1/OCCC1=S, ΔE -1.09 ± 0.03 eV, activation energy 2.45 ± 0.03 eV
* C=CO.NCC=C=C=S, ΔE 1.00 ± 0.03 eV, activation energy 2.47 ± 0.03 eV
* NCC#C/C(S)=C/CO, ΔE 0.17 ± 0.03 eV, activation energy 2.63 ± 0.03 eV
* OCCC(S)=C=C1CN1, ΔE 1.08 ± 0.03 eV, activation energy 2.99 ± 0.09 eV
* NCC1OCCC2=C1S2, ΔE 0.74 ± 0.03 eV, activation energy 3.16 ± 0.03 eV
* NCC#CC1CCOS1, ΔE 0.27 ± 0.03 eV, activation energy 3.25 ± 0.03 eV
* C=O.CC(=S)C#CCN, ΔE 0.79 ± 0.03 eV, activation energy 3.98 ± 0.03 eV

# CC1COCC=CN1
* C=CCNC(C)C=O, ΔE 0.25 ± 0.03 eV, activation energy 2.60 ± 0.02 eV
* C/C=C/OCCC=N, ΔE 0.38 ± 0.03 eV, activation energy 2.69 ± 0.02 eV
* C=CCOCCC=N, ΔE 0.67 ± 0.03 eV, activation energy 2.84 ± 0.03 eV
* C=C(C)N/C=C\CO, ΔE 0.23 ± 0.03 eV, activation energy 3.16 ± 0.02 eV
* C=CCOC/C=C\N, ΔE 0.63 ± 0.03 eV, activation energy 3.34 ± 0.02 eV
* CCC1NC=CCO1, ΔE -0.25 ± 0.02 eV, activation energy 3.97 ± 0.03 eV

# CCC(C)=C=C=C(C)CCN
* C=N.CCC(C)=C=C=C(C)C, ΔE 0.99 ± 0.03 eV, activation energy 4.37 ± 0.03 eV

# C1=CN2SCC2N1
* C=S.c1c[nH]cn1, ΔE -0.72 ± 0.02 eV, activation energy 0.84 ± 0.09 eV

# NC(=S)C1=C(N)C1
* N=C1C/C1=C(\N)S, ΔE 0.64 ± 0.02 eV, activation energy 1.02 ± 0.02 eV
* N=C1C/C1=C(/[NH3+])[S-], ΔE 1.29 ± 0.02 eV, activation energy 1.56 ± 0.02 eV
* N=C(S)C1=C(N)C1, ΔE 0.56 ± 0.02 eV, activation energy 1.70 ± 0.02 eV
* NC1=CC/1=C(/N)S, ΔE 1.08 ± 0.02 eV, activation energy 2.31 ± 0.02 eV
* N=C(S)C1CC1=N, ΔE 0.25 ± 0.02 eV, activation energy 2.55 ± 0.02 eV
* CC(=C=N)C(N)=S, ΔE -0.98 ± 0.02 eV, activation energy 3.29 ± 0.02 eV